Lowest calculated barriers found (electronic energies, gas phase; reactants and products apart; closed-shell steps only)

reaction, barrier, reaction energy (kcal/mol)
CC#CC(O)=S >> CC#CC(=O)S  29 ± 1  -1 ± 1
CC#CC(O)=S >> C=C=C=C(O)S  55 ± 1  24 ± 1
CC#CC(O)=S >> C/C=C1\SC1=O  64 ± 1  -3 ± 1
CC#CC(O)=S >> C#CC.O=C=S  67 ± 1  -9 ± 1
CC#CC(O)=S >> CC(O)=C=C=S  75 ± 1  1 ± 1
CC[C@@]1(N)CNCC[C@@H]1O >> CC[C@@]1(N)C[NH2+]C[CH-][C@@H]1O  78 ± 1  66 ± 1
CC[C@@]1(N)CNCC[C@@H]1O >> CCC1([NH3+])CNCC[C-]1O  84 ± 1  75 ± 1
CC[C@@]1(N)CNCC[C@@H]1O >> CCC(=N)C(O)CCNC  84 ± 2  16 ± 1
CC[C@@]1(N)CNCC[C@@H]1O >> CCC(N)CNCCC=O  99 ± 1  15 ± 1
CC(F)N(N)O.NOC(=O)SN >> C[C@@H](F)N(N)O[C@@](O)(ON)SN  39 ± 1  5 ± 1
CC(F)N(N)O.NOC(=O)SN >> CC(F)N(N)OC(=O)ON.NS  48 ± 1  7 ± 1
C=C1CN1C(F)=C=O >> C=C1CC(=O)C(F)=N1  16 ± 1  -72 ± 1
C=C1CN1C(F)=C=O >> C=C1CN=C(F)C1=O  32 ± 2  -69 ± 1
C=C1CN1C(F)=C=O >> FC#COCC1=NC1  56 ± 1  39 ± 1
C/N=C/N(C)P.C=C(C=N)CC >> C=N[C@@H](C[C@H](C=N)CC)N(C)P  42 ± 1  -6 ± 1
C/N=C/N(C)P.C=C(C=N)CC >> C/C=C(/C=N)CC(NC)N(C)P  42 ± 1  -8 ± 1
O/C=C1/OC12BCOC2 >> O=C(C=[OH+])C1=[BH-]COC1  17 ± 2  -11 ± 2
O/C=C1/OC12BCOC2 >> O=C1[C@@H](O)[C@]12BCOC2  17 ± 2  -16 ± 1
O/C=C1/OC12BCOC2 >> OC=C=C1COCBO1  25 ± 1  -49 ± 1
CC/C=C/C1=C=C=CC1 >> CC/C=C/C1C#CC=C1  25 ± 1  -5 ± 1
CCP(C)C=O >> C/P=C/O.C=C  56 ± 1  35 ± 1
CCP(C)C=O >> C/C=P/C.C=O  68 ± 1  31 ± 1
CCP(C)C=O >> C=P(=CO)CC  75 ± 2  50 ± 1
CCP(C)C=O >> CCO/C=P/C  76 ± 2  16 ± 1
CCP(C)C=O >> CP1CCC1O  89 ± 1  6 ± 1
CCP(C)C=O >> C=O.C=PCC  116 ± 1  34 ± 1